Substitution at oxygen: 4 computed examples (electronic energies, gas phase; relative to the pair in contact; products in contact; ±0.02 eV)

barrier, reaction energy in eV
C[S-].O=[N+]([O-])CBr → CS[O-].O=NCBr: 0.93, +0.12
CC#[O+].O=C(O)CBr → CC(=O)O.[O+]#CCBr: 1.20, +0.98
N#CCCBr.O=[N+]=O → N#[O+].[O-][N+]#CCCBr: 1.79, +0.46
O=[N+]([O-])CBr.O=[N+]=O → N#[O+].O=[O+]N([O-])CBr: 1.94, +1.58